Loss of acetaldehyde, calculated (electronic energies, gas phase; products apart; closed-shell steps only; machine-learned potential)

reaction energy, barrier in eV
C=C/C(=C/O)C(C)C(C)=O → C=C/C(C=O)=C/C.CC=O: 1.12 ± 0.02, 2.91 ± 0.02
CCON1CC1=O → CC=O.CN=C=O: -2.88 ± 0.02, 0.94 ± 0.02
CC(=O)OC=C=CC(C)C → CC(C)C#CC=O.CC=O: 1.22 ± 0.02, 3.25 ± 0.02
C=CO[C@@](C)(O)[C@@H](F)CC=O → CC(=O)C(F)CC=O.CC=O: -0.06 ± 0.03, 1.44 ± 0.03
CC(C)(F)OC=O → CC(=O)F.CC=O: 0.53 ± 0.02, 3.69 ± 0.02
CC(=O)OC=C=CO → CC=O.O=CC#CO: 1.57 ± 0.01, 3.24 ± 0.02
C=C=COC(C)=O → C#CC=O.CC=O: 1.36 ± 0.01, 3.32 ± 0.01
CC(=O)OC=C=COC(C)=O → CC(=O)OC#CC=O.CC=O: 1.70 ± 0.02, 3.42 ± 0.02
CC(=O)OC=C=C[Si](C)(C)C → CC=O.C[Si](C)(C)C#CC=O: 1.01 ± 0.03, 3.29 ± 0.04
C[C@@H](O)C#CC[C@@H](C)N → C#CCC(C)N.CC=O: 0.66 ± 0.03, 3.65 ± 0.03